Lowest calculated barriers found (gas phase, electronic energies; relative to separate molecules; products apart, ions in contact; closed-shell steps only; machine-learned potential)

Reactant: C=C(CCO)C(C#CC)SC
Product: C=C1CCOC(C)=CC1SC
Barrier: 329 ± 3 kJ/mol
Reaction energy: -110 ± 3 kJ/mol

Reactant: C=C(CCO)C(C#CC)SC
Product: CS[C@@H]1[C@]23CCO[C@@H](C)[C@@]12C3
Barrier: 334 ± 3 kJ/mol
Reaction energy: -9 ± 3 kJ/mol

---

Reactant: O=C1CC[C@@H]2CC[C@H]12
Product: OC1=CC[C@@H]2CC[C@H]12
Barrier: 317 ± 1 kJ/mol
Reaction energy: +39 ± 1 kJ/mol

Reactant: O=C1CC[C@@H]2CC[C@H]12
Product: OC1=C2CCC2CC1
Barrier: 326 ± 1 kJ/mol
Reaction energy: +94 ± 1 kJ/mol

Reactant: O=C1CC[C@@H]2CC[C@H]12
Product: O=C=CCC1CCC1
Barrier: 367 ± 1 kJ/mol
Reaction energy: +93 ± 1 kJ/mol

---

Reactant: C1=COPO1.CC1C=CN1N
Product: C[C@@H]1[C@@H](P2OC=CO2)CN1N
Barrier: 100 ± 3 kJ/mol
Reaction energy: -159 ± 3 kJ/mol

Reactant: C1=COPO1.CC1C=CN1N
Product: C[C@@H]1[C@H](P2OC=CO2)CN1N
Barrier: 119 ± 3 kJ/mol
Reaction energy: -156 ± 3 kJ/mol

---

Reactant: CC#CC(O)[SiH2]C=O
Product: CC#CC=O.OC=[SiH2]
Barrier: 185 ± 2 kJ/mol
Reaction energy: +177 ± 2 kJ/mol

Reactant: CC#CC(O)[SiH2]C=O
Product: CC#CC[SiH](O)C=O
Barrier: 209 ± 2 kJ/mol
Reaction energy: -208 ± 2 kJ/mol

Reactant: CC#CC(O)[SiH2]C=O
Product: CC1=C=C(O)[SiH2]CO1
Barrier: 233 ± 2 kJ/mol
Reaction energy: -3 ± 2 kJ/mol

Reactant: CC#CC(O)[SiH2]C=O
Product: CC#CC(O)/[SiH]=C\O
Barrier: 254 ± 2 kJ/mol
Reaction energy: +94 ± 2 kJ/mol

Reactant: CC#CC(O)[SiH2]C=O
Product: C=C=C=CO.O=C[SiH3]
Barrier: 300 ± 3 kJ/mol
Reaction energy: +149 ± 2 kJ/mol

Reactant: CC#CC(O)[SiH2]C=O
Product: C=C=C=C[SiH2]C=O.O
Barrier: 310 ± 2 kJ/mol
Reaction energy: +68 ± 2 kJ/mol

Reactant: CC#CC(O)[SiH2]C=O
Product: C#CC.O=C[SiH2]C=O
Barrier: 372 ± 2 kJ/mol
Reaction energy: +99 ± 2 kJ/mol

---

Reactant: CC[C@@H](N)[C@H](C)C(C)C
Product: C/C=C/C(C)C(C)C.N
Barrier: 316 ± 3 kJ/mol
Reaction energy: +46 ± 3 kJ/mol

Reactant: CC[C@@H](N)[C@H](C)C(C)C
Product: C=CC(C)C.CC[CH-][NH3+]
Barrier: 372 ± 3 kJ/mol
Reaction energy: +374 ± 3 kJ/mol

Reactant: CC[C@@H](N)[C@H](C)C(C)C
Product: CC.CC(C)C(C)C=N
Barrier: 421 ± 3 kJ/mol
Reaction energy: +60 ± 3 kJ/mol

Reactant: CC[C@@H](N)[C@H](C)C(C)C
Product: CCC(C)C.CCC=N
Barrier: 423 ± 3 kJ/mol
Reaction energy: +62 ± 3 kJ/mol

Reactant: CC[C@@H](N)[C@H](C)C(C)C
Product: C/C=C/N.CCC(C)C
Barrier: 451 ± 3 kJ/mol
Reaction energy: +71 ± 3 kJ/mol

Reactant: CC[C@@H](N)[C@H](C)C(C)C
Product: C/C(=C\N)C(C)C.CC
Barrier: 452 ± 3 kJ/mol
Reaction energy: +64 ± 3 kJ/mol

---

Reactant: C1CC2NN2C1.CC(F)C(O)=S
Product: C[C@@H](F)C(=S)N1[C@H]2CCCN21.O
Barrier: 161 ± 4 kJ/mol
Reaction energy: -6 ± 4 kJ/mol

---

Reactant: C[C@@]1(O)CCN[C@]1(Cl)C(=O)O
Product: CC1(O)CCN=C1C(=O)O.Cl
Barrier: 99 ± 3 kJ/mol
Reaction energy: +62 ± 3 kJ/mol

Reactant: C[C@@]1(O)CCN[C@]1(Cl)C(=O)O
Product: C=C1CCNC1(Cl)C(=O)O.O
Barrier: 309 ± 3 kJ/mol
Reaction energy: +77 ± 3 kJ/mol

Reactant: C[C@@]1(O)CCN[C@]1(Cl)C(=O)O
Product: CC(=O)CCNC(Cl)C(=O)O
Barrier: 336 ± 3 kJ/mol
Reaction energy: +25 ± 3 kJ/mol

Reactant: C[C@@]1(O)CCN[C@]1(Cl)C(=O)O
Product: C=C[C@@](C)(O)[C@@](N)(Cl)C(=O)O
Barrier: 403 ± 3 kJ/mol
Reaction energy: +56 ± 3 kJ/mol

---

Reactant: C1=NCN2CC=12.C=CC(F)Br
Product: F[C@@H](Br)[C@H]1CC2=NCN3C[C@]213
Barrier: -1 ± 9 kJ/mol
Reaction energy: -403 ± 9 kJ/mol

---

Reactant: C=C(C)N(O)C(S)NC(C)=S
Product: CC(=S)NC=S.CC(C)=NO
Barrier: 127 ± 3 kJ/mol
Reaction energy: -14 ± 3 kJ/mol

Reactant: C=C(C)N(O)C(S)NC(C)=S
Product: C=C(C)N(O)C=S.CC(N)=S
Barrier: 175 ± 3 kJ/mol
Reaction energy: +50 ± 3 kJ/mol

Reactant: C=C(C)N(O)C(S)NC(C)=S
Product: C.C=C(C)N(O)C(S)N=C=S
Barrier: 390 ± 3 kJ/mol
Reaction energy: +68 ± 3 kJ/mol

---

Reactant: C1NC2N=C1ON2
Product: O=C1CNC2NN12
Barrier: 57 ± 9 kJ/mol
Reaction energy: -326 ± 9 kJ/mol

Reactant: C1NC2N=C1ON2
Product: N#CCN/C=[NH+]\[O-]
Barrier: 63 ± 9 kJ/mol
Reaction energy: -294 ± 9 kJ/mol

Reactant: C1NC2N=C1ON2
Product: C1=NC2(CN2)ON1
Barrier: 70 ± 9 kJ/mol
Reaction energy: -243 ± 9 kJ/mol

---

Reactant: CCCC(Br)(NC)OC
Product: Br.CC/C=C(/NC)OC
Barrier: 91 ± 3 kJ/mol
Reaction energy: +106 ± 3 kJ/mol

Reactant: CCCC(Br)(NC)OC
Product: CC[C@@H](Br)[C@@H](NC)OC
Barrier: 233 ± 3 kJ/mol
Reaction energy: +33 ± 3 kJ/mol

Reactant: CCCC(Br)(NC)OC
Product: CCC/C(=N\C)[OH+]C.[Br-]
Barrier: 249 ± 3 kJ/mol
Reaction energy: +209 ± 3 kJ/mol

Reactant: CCCC(Br)(NC)OC
Product: CCCC([O-])(Br)[NH+](C)C
Barrier: 273 ± 3 kJ/mol
Reaction energy: +24 ± 3 kJ/mol

Reactant: CCCC(Br)(NC)OC
Product: CCC/C(Br)=N/C.CO
Barrier: 279 ± 3 kJ/mol
Reaction energy: +64 ± 3 kJ/mol

Reactant: CCCC(Br)(NC)OC
Product: CC/C=C(/Br)NC.CO
Barrier: 283 ± 3 kJ/mol
Reaction energy: +117 ± 3 kJ/mol

---

Reactant: C=C1OCC[C@@H](C)[C@@H]1N
Product: C=C[C@@H](C)[C@H](N)C(C)=O
Barrier: 255 ± 3 kJ/mol
Reaction energy: -7 ± 3 kJ/mol

Reactant: C=C1OCC[C@@H](C)[C@@H]1N
Product: C[C@@H]1CCO[C@@]2(C)N[C@@H]12
Barrier: 287 ± 3 kJ/mol
Reaction energy: +30 ± 3 kJ/mol

Reactant: C=C1OCC[C@@H](C)[C@@H]1N
Product: C=C(C=N)OCCCC
Barrier: 433 ± 3 kJ/mol
Reaction energy: +56 ± 3 kJ/mol